Calculated reactions, lowest barriers found (electronic energies, gas phase; products apart; closed-shell steps only; from a machine-learned potential)

SCCN1CC=CC1
- C1CN2CCC(C2)S1: ΔE = -16.0 ± 0.6 kcal/mol   barrier 57.9 ± 0.6 kcal/mol
- C=CN1CC=CC1.S: ΔE = 15.5 ± 0.6 kcal/mol   barrier 75.4 ± 0.6 kcal/mol
- C=S.CN1CC=CC1: ΔE = 29.2 ± 0.6 kcal/mol   barrier 78.3 ± 0.6 kcal/mol
- S[C@@H]1CN2CC[C@H]1C2: ΔE = -10.9 ± 0.6 kcal/mol   barrier 86.5 ± 2.2 kcal/mol